Calculated reactions (gas phase, electronic energies; relative to separate molecules; products apart, ions in contact; closed-shell steps only; from a machine-learned potential)

C[C@:1]1([NH2:2])C[C@H](O)C(=[O:3])[O:4]1>>C[C:1](CC(O)C([OH:3])=[O:4])=[NH:2]
broken C1–O4, N2–H5; formed O3–H5
barrier 114 ± 3 kJ/mol, reaction energy +30 ± 3 kJ/mol

N[C@@:2]1([CH3:1])C[C@H](O)C(=O)[O:3]1>>N[C:2](CC(O)C(=O)[OH:3])=[CH2:1]
broken C1–H4, C2–O3; formed O3–H4
barrier 143 ± 3 kJ/mol, reaction energy +46 ± 3 kJ/mol

C[C@]1(N)C[C@H]([OH:1])[C:2](=[O:3])O1>>C[C@]1(N)C[C@@H]2[O:1][C@:2]2([OH:3])O1
broken O1–H4; formed O1–C2, O3–H4
barrier 223 ± 3 kJ/mol, reaction energy +150 ± 3 kJ/mol

N[C@@:2]1([CH3:1])C[C@H](O)[C:3](=O)[O:4]1>>N[C:2](CC(O)[C:3](=O)[CH3:1])=[O:4]
broken C1–C2, C3–O4; formed C1–C3
barrier 330 ± 3 kJ/mol, reaction energy -8 ± 3 kJ/mol

* * *

C=C(C)[CH:2](C#[CH:1])[O:3][CH2:4]C>>C=C(C)[CH:2]=C=[CH2:1].C[CH:4]=[O:3]
broken C2–O3, C4–H5; formed C1–H5
barrier 187 ± 2 kJ/mol, reaction energy -10 ± 2 kJ/mol

C#C[CH:1](C(C)=[CH2:4])[O:2][CH2:3]C>>C#C[CH:1]=C(C)[CH3:4].C[CH:3]=[O:2]
broken C1–O2, C3–H5; formed C4–H5
barrier 193 ± 2 kJ/mol, reaction energy -12 ± 2 kJ/mol

C#CC(C(=C)C)[O:1][CH2:2][CH3:3]>>C#CC(C(=C)C)[OH:1].[CH2:2]=[CH2:3]
broken O1–C2, C3–H4; formed O1–H4
barrier 298 ± 2 kJ/mol, reaction energy +80 ± 2 kJ/mol

CCO[CH:2](C#[CH:1])[C:3](C)=[CH2:4]>>CCO[CH:2]=C=[CH2:1].C[C:3]#[CH:4]
broken C2–C3, C4–H5; formed C1–H5
barrier 299 ± 2 kJ/mol, reaction energy +142 ± 2 kJ/mol

CCO[CH:3](C(C)=[CH2:4])[C:2]#[CH:1]>>CCO[C:3]1=[CH:2][CH2:1][CH:4]=C1C
broken C3–H5, C4–H6; formed C1–C4, C1–H6, C2–H5
barrier 306 ± 2 kJ/mol, reaction energy -177 ± 2 kJ/mol

* * *

OC[PH:1]NCS.SC1(S)C[C:3]1=[CH2:2]>>OC[P:1](NCS)[C:3]1([CH3:2])CC1(S)S
broken P1–H4; formed P1–C3, H4–C2
barrier 269 ± 4 kJ/mol, reaction energy -172 ± 4 kJ/mol

* * *

NO[CH:2](C(O)=[CH2:1])[C:3](=O)[OH:4]>>NO/[CH:2]=C(\O)[CH3:1].O=[C:3]=[O:4]
broken C2–C3, O4–H5; formed C1–H5
barrier 112 ± 3 kJ/mol, reaction energy -45 ± 3 kJ/mol

NOC(C(=[CH2:1])[OH:2])[C:3](O)=[O:4]>>NOC1C(=[O:2])[CH2:1][C:3]1(O)[OH:4]
broken O2–H5; formed C1–C3, O4–H5
barrier 204 ± 3 kJ/mol, reaction energy +67 ± 3 kJ/mol

C=C(O)[CH:1](C(=O)O)[O:2][NH2:3]>>C=C(O)[C:1](C(=O)O)=[O:2].[NH3:3]
broken C1–H4, O2–N3; formed N3–H4
barrier 235 ± 3 kJ/mol, reaction energy -134 ± 3 kJ/mol

C=C(O)[CH:1](ON)C(O)=[O:2]>>C=C(O)[C:1](ON)=C(O)[OH:2]
broken C1–H3; formed O2–H3
barrier 313 ± 3 kJ/mol, reaction energy +68 ± 3 kJ/mol

C=C(O)[CH:1](ON)[C:2](=O)[OH:3]>>C=C(O)[CH2:1]ON.O=[C:2]=[O:3]
broken C1–C2, O3–H4; formed C1–H4
barrier 317 ± 3 kJ/mol, reaction energy -29 ± 3 kJ/mol

* * *

CC(=[CH2:1])[CH:2](N)[CH2:3][NH2:4]>>CC([CH3:1])=[CH:2]N.[CH2:3]=[NH:4]
broken C2–C3, N4–H5; formed C1–H5
barrier 207 ± 2 kJ/mol, reaction energy +82 ± 2 kJ/mol

C=C(C)[CH:1](N)[CH2:2][NH2:3]>>C=C(C)[C:1](N)=[CH2:2].[NH3:3]
broken C1–H4, C2–N3; formed N3–H4
barrier 300 ± 2 kJ/mol, reaction energy +30 ± 2 kJ/mol

C[C:2](C(N)[CH2:3]N)=[CH2:1]>>C[C:2]1([CH3:1])[C@@H](N)[C@H:3]1N
broken C3–H4; formed C1–H4, C2–C3
barrier 316 ± 9 kJ/mol, reaction energy +27 ± 2 kJ/mol

C=C(C)[CH:1](N)[CH2:2][NH2:3]>>C=C(C)[CH2:1]N.[CH2:2]=[NH:3]
broken C1–C2, N3–H4; formed C1–H4
barrier 419 ± 2 kJ/mol, reaction energy +102 ± 2 kJ/mol

* * *

C[N+:1](C)([O-:2])[CH2:3][CH2:4]CC#N>>C[N:1](C)[OH:2].N#CC[CH:4]=[CH2:3]
broken N1–C3, C4–H5; formed O2–H5
barrier 111 ± 3 kJ/mol, reaction energy +34 ± 3 kJ/mol

C[N+:1](C)([O-:2])[CH2:3]CCC#N>>C[N:1](C)[O:2][CH2:3]CCC#N
broken N1–C3; formed O2–C3
barrier 259 ± 3 kJ/mol, reaction energy -40 ± 3 kJ/mol

C[N+:2](CCCC#N)([CH3:1])[O-:3]>>C[N:2](CCCC#N)[O:3][CH3:1]
broken C1–N2; formed C1–O3
barrier 260 ± 3 kJ/mol, reaction energy -41 ± 3 kJ/mol

C[N+:1](C)([O-])[CH2:2]CCC#[N:3]>>C1#[N+:3][CH2:2]CC1.C[N:1](C)[O-]
broken N1–C2; formed C2–N3
barrier 298 ± 9 kJ/mol, reaction energy +246 ± 9 kJ/mol

C[N+:1](C)([O-:2])[CH2:3][CH2:4]CC#N>>C[N+:1](C)=[CH2:3].N#CC[CH2:4][O-:2]
broken N1–O2, C3–C4; formed O2–C4
barrier 363 ± 3 kJ/mol, reaction energy +30 ± 3 kJ/mol

* * *

C[C:3](C(=N)N)=[NH:4].F/[CH:2]=C(/Cl)N=[CH2:1]>>C[C@:3]1(C(=N)N)[CH2:1]N=C(Cl)[C@H:2](F)[NH:4]1
formed C1–C3, C2–N4
barrier 69 ± 4 kJ/mol, reaction energy -176 ± 4 kJ/mol

CC(=N)C(=[NH:3])[NH2:4].F/C=C(/Cl)[N:2]=[CH2:1]>>CC(=N)C([NH:3][CH2:1][NH:2]/C(Cl)=C\F)=[NH:4]
broken N4–H5; formed C1–N3, N2–H5
barrier 119 ± 4 kJ/mol, reaction energy -100 ± 4 kJ/mol

CC(=N)C(=N)[NH2:3].F/[CH:2]=C(/Cl)N=[CH2:1]>>CC(=N)C(=N)[NH:3][CH2:1]/N=C(/Cl)[CH2:2]F
broken N3–H4; formed C1–N3, C2–H4
barrier 145 ± 4 kJ/mol, reaction energy -98 ± 4 kJ/mol

CC(=N)C(N)=[NH:3].F/[CH:2]=C(/Cl)N=[CH2:1]>>CC(=N)/C(N)=[N:3]\[CH2:1]/N=C(\Cl)[CH2:2]F
broken N3–H4; formed C1–N3, C2–H4
barrier 169 ± 4 kJ/mol, reaction energy -93 ± 4 kJ/mol

* * *

C/C(=C/[CH3:1])C(F)=[C:2](C)C>>C/C(C=[CH2:1])=C(\F)[CH:2](C)C
broken C1–H3; formed C2–H3
barrier 177 ± 3 kJ/mol, reaction energy +3 ± 3 kJ/mol